Easiest reactions found, calculated (gas phase, no zero-point energy; reactants and products apart; closed-shell steps only)

# C1CC1SC1CS1

| product | barrier (kcal/mol) | reaction energy (kcal/mol) | kind |
|---|---|---|---|
| S/C=C/SC1CC1 | 48 ± 2 | 2 ± 1 |  |
| S=CCSC1CC1 | 50 ± 1 | 1 ± 1 |  |
| C=C(S)SC1CC1 | 61 ± 2 | 0 ± 1 |  |

* * *

# [BH3-]C(/C=[O+]\C)C(=O)OC

| product | barrier (kcal/mol) | reaction energy (kcal/mol) | kind |
|---|---|---|---|
| [BH3-]C(C=O)/C(OC)=[O+]/C | 59 ± 1 | 12 ± 1 | [1,5] shift of a group |

* * *

# O=C(O)CBr.O=C=NNCBr

| product | barrier (kcal/mol) | reaction energy (kcal/mol) | kind |
|---|---|---|---|
| O=C(CBr)O/C(O)=N/NCBr | 13 ± 1 | -5 ± 1 | addition |

* * *

# CCNN(C)C(CN)ON

| product | barrier (kcal/mol) | reaction energy (kcal/mol) | kind |
|---|---|---|---|
| CCNN(C)[C-](C[NH3+])ON | 73 ± 1 | 67 ± 1 | [1,3] hydrogen shift |
| CC=N.CNC(CN)ON | 75 ± 1 | -8 ± 1 |  |